Computed reactions, easiest found (electronic energies, gas phase; reactants and products apart; closed-shell steps only)

From CN1OC=CN=C1O
  C/N=C(O)/N=C\C=O   barrier 18.6 ± 0.6 kcal/mol, ΔE -27.5 ± 0.6 kcal/mol
  C/N=C(O)\N=C/C=O   barrier 25.9 ± 2.1 kcal/mol, ΔE -27.5 ± 0.6 kcal/mol
  CN1OC=CNC1=O   barrier 33.7 ± 0.6 kcal/mol, ΔE -15.5 ± 0.6 kcal/mol
  CNO/C=C\N=C=O   barrier 37.8 ± 0.6 kcal/mol, ΔE 0.4 ± 0.6 kcal/mol
  CC1C=NC(O)=NO1   barrier 57.5 ± 2.1 kcal/mol, ΔE -9.2 ± 0.6 kcal/mol

---

From C[C@H]1CC[C@]1(N=O)[C@H](C)NO
  C/C=N/O.CC1CC/C1=N/O   barrier 34.9 ± 0.8 kcal/mol, ΔE -4.5 ± 0.8 kcal/mol
  CC(=N)[C@@]1(N=O)CC[C@@H]1C.O   barrier 61.7 ± 0.8 kcal/mol, ΔE -28.6 ± 0.8 kcal/mol

---

From C/C=C(/N=O)C(=S)COC
  C=C/C(N=O)=C(\S)COC   barrier 26.9 ± 0.7 kcal/mol, ΔE 2.5 ± 0.7 kcal/mol
  C/C=C(N=O)\C(S)=C/OC   barrier 53.1 ± 0.7 kcal/mol, ΔE -3.4 ± 0.7 kcal/mol
  C=CC1=NOSC1COC   barrier 59.3 ± 2.1 kcal/mol, ΔE -13.7 ± 0.7 kcal/mol
  C=CC(=C=S)N=O.COC   barrier 77.5 ± 0.7 kcal/mol, ΔE 23.9 ± 0.7 kcal/mol

---

From O=C(O)/C=C(/Br)C(=O)[O-]
  O=C(O)C1(Br)C=C([O-])O1   barrier 56.0 ± 0.6 kcal/mol, ΔE 34.1 ± 0.6 kcal/mol

---

From C/N=C(/Cl)C#N.C=C(C)CS
  C=NC(Cl)(C#N)C(C)(C)CS   barrier 32.6 ± 0.8 kcal/mol, ΔE -21.4 ± 0.8 kcal/mol
  CN1CC(C)(CS)N=C=C1Cl   barrier 48.7 ± 2.1 kcal/mol, ΔE 24.4 ± 0.8 kcal/mol

---

From CS[C@](O)(S)[C@@H](N)O
  CSC(=S)C(N)O.O   barrier 38.1 ± 0.6 kcal/mol, ΔE 4.4 ± 0.6 kcal/mol
  CSC(=O)C(N)O.S   barrier 42.8 ± 0.6 kcal/mol, ΔE 2.5 ± 0.6 kcal/mol
  CS.NC(O)C(O)=S   barrier 44.2 ± 0.6 kcal/mol, ΔE 9.5 ± 0.6 kcal/mol
  CSC(O)(S)C=O.N   barrier 45.5 ± 0.6 kcal/mol, ΔE 13.6 ± 0.6 kcal/mol
  CS.NC(O)C(=O)S   barrier 45.8 ± 0.6 kcal/mol, ΔE 7.4 ± 0.6 kcal/mol
  CSC(O)(S)C=N.O   barrier 62.8 ± 0.6 kcal/mol, ΔE 14.7 ± 0.6 kcal/mol